Lowest calculated barriers found (gas phase, electronic energies; products apart; machine-learned potential)

reactant: CC1=CO[C@@]2(C1)C[C@H](C)O2
product: C=C1CC(C)=CO1.CC=O
barrier: 49.0 ± 0.4 kcal/mol
reaction energy: +13.5 ± 0.4 kcal/mol

reactant: CC1=CO[C@@]2(C1)C[C@H](C)O2
product: C/C(=C/O)CC1=CC(C)O1
barrier: 54.5 ± 0.4 kcal/mol
reaction energy: +19.5 ± 0.4 kcal/mol

reactant: CC1=CO[C@@]2(C1)C[C@H](C)O2
product: C=CC.CC1=COC(=O)C1
barrier: 55.5 ± 0.4 kcal/mol
reaction energy: -2.2 ± 0.4 kcal/mol

reactant: CC1=CO[C@@]2(C1)C[C@H](C)O2
product: C/C(C=O)=C/[C@H]1C[C@H](C)O1
barrier: 65.5 ± 0.5 kcal/mol
reaction energy: +11.3 ± 0.4 kcal/mol

reactant: CC1=CO[C@@]2(C1)C[C@H](C)O2
product: C[C@@H](C=O)/C=C1\C[C@H](C)O1
barrier: 70.3 ± 0.4 kcal/mol
reaction energy: +9.0 ± 0.4 kcal/mol

reactant: CC1=CO[C@@]2(C1)C[C@H](C)O2
product: C[C@H](C=O)/C=C1/C[C@H](C)O1
barrier: 75.9 ± 0.4 kcal/mol
reaction energy: +7.6 ± 0.4 kcal/mol

reactant: CC1=CO[C@@]2(C1)C[C@H](C)O2
product: C[C@@H](C=O)CC1=C[C@H](C)O1
barrier: 77.3 ± 0.4 kcal/mol
reaction energy: +14.4 ± 0.4 kcal/mol

* * *

reactant: C/N=C\CN=O
product: C=CN=C.N=O
barrier: 40.0 ± 0.5 kcal/mol
reaction energy: +22.5 ± 2.0 kcal/mol

* * *

reactant: C[C@@H]1O[C@]1(F)Cl
product: CC(Cl)C(=O)F
barrier: 39.6 ± 0.4 kcal/mol
reaction energy: -32.5 ± 0.4 kcal/mol

reactant: C[C@@H]1O[C@]1(F)Cl
product: CC(F)C(=O)Cl
barrier: 48.6 ± 0.4 kcal/mol
reaction energy: -25.6 ± 0.4 kcal/mol

reactant: C[C@@H]1O[C@]1(F)Cl
product: C=CC(O)(F)Cl
barrier: 54.4 ± 0.4 kcal/mol
reaction energy: -14.1 ± 0.4 kcal/mol

reactant: C[C@@H]1O[C@]1(F)Cl
product: CC(=O)C(F)Cl
barrier: 64.8 ± 2.0 kcal/mol
reaction energy: -18.7 ± 0.4 kcal/mol